Isomers, calculated energies in kJ/mol (electronic energies, gas phase; best shapes found; from a machine-learned potential)

isomer,energy
CC/N=C1\C(=O)NC1C,0
CCN1NC(C)C1=C=O,237 ± 3
C/C=[NH+]/N(C#C[O-])CC,338 ± 3
C=CNN(C#CO)CC,340 ± 3

---

isomer,energy
CC(Cl)(C=O)CCO,0
O[C@H](Cl)[C@@H]1CCOC1,3 ± 2
C=C(CCO)C(O)Cl,24 ± 2
C[C@]1([C@H](O)Cl)CCO1,48 ± 2

---

isomer,energy
C/C=[N+](\C)C([O-])=C=O,0
CC1OC(=C=O)N1C,32 ± 2
C=[N+]1/C(=C/[O-])OC1C,45 ± 2

---

isomer,energy
CCC(=O)CCO,0
CC1(O)CCOC1,27 ± 1
COC(C)C(C)=O,47 ± 1
COCCC(C)=O,51 ± 1
COC/C=C(/C)O,82 ± 1
C=C(O)CCOC,91 ± 1
COC/C=C(\C)O,99 ± 1